Loss of water, calculated (electronic energies, gas phase; products apart; closed-shell steps only; machine-learned potential, ±0.6 kcal/mol)

(barrier, reaction energy; kcal/mol)
CC1SCN(O)C1=O | CC1SC=NC1=O.O | 68.9 | -25.4
N=CN(O)C1CNC=C1C=O | N=C/N=C1\CNC=C1C=O.O | 74.6 | -24.8
CCC1(O)CNCN1 | C/C=C1/CNCN1.O | 50.5 | +16.4
O[C@@H]1COC[C@H]1F | FC1=CCOC1.O | 79.0 | +15.9
C[C@@H](O)[C@@H](Cl)NCN | C=CC(Cl)NCN.O | 76.4 | +19.7
C=NO[Si@@H](SC)C(=O)[C@@H](C)O | C=CC(=O)[SiH](ON=C)SC.O | 70.8 | +15.9